Calculated reaction energies (electronic energies, gas phase; products apart, ions in contact; from a machine-learned potential, ±2 kJ/mol)

**OC(Cl)C1=NCOC1**

| product | reaction energy (kJ/mol) |
|---|---|
| Cl.O=CC1=NCOC1 | 51 |
| C=N[C@H](C=O)[C@H](O)Cl | 37 |
| C=N[C@H](C=O)[C@@H](O)Cl | 48 |
| O/C=C1\COC=[NH+]1.[Cl-] | 102 |
| O/C(Cl)=C1\COCN1 | 52 |